Isomers by computed energy, kcal/mol (gas phase, electronic energies; best shapes found; machine-learned potential, ±0.6 kcal/mol)

| isomer | energy |
|---|---|
| CC1=CCC(F)=C1C | 0.0 |
| C=C1C(C)=CCC1F | 0.9 |
| CC1=CC=CC1(C)F | 2.8 |
| CC1=CC=C(F)C1C | 2.9 |
| CC1=CC(F)C=C1C | 3.6 |
| CC1=C(C)C(F)C=C1 | 4.0 |

| isomer | energy |
|---|---|
| O[Si]12CO[SiH2]C=C1C2 | 0.0 |
| C=C(C[SiH3])[Si](O)=C=O | 19.7 |
| C=C1[C@H]([SiH3])[Si@@]1(O)C=O | 26.6 |
| C=C(C=[SiH2])[SiH](O)C=O | 28.5 |
| O=C[Si]1(O)C/C1=C/[SiH3] | 30.6 |
| O[C@H]1[C@]2(C=[SiH2])C[Si@]12O | 71.9 |

| isomer | energy |
|---|---|
| C=C(CC)C1(C)CCCC1 | 0.0 |
| CC[C@]1(C)[C@H]2CC[C@]1(C)C2 | 7.5 |
| C=C(CC)C(=C)CCCC | 11.5 |

| isomer | energy |
|---|---|
| CC(F)(CN)C(=O)C#N | 0.0 |
| N=C1CC(F)(CN)C1=O | 18.0 |
| N[C@]12C[C@](F)(CN1)C2=O | 20.0 |
| N=C1CC(F)=C1OCN | 30.3 |